Computed reactions, easiest found (gas phase, no zero-point energy; relative to separate molecules; products apart, ions in contact; closed-shell steps only)

Reactant: CC#CN(CP)OCC
Product: CC=C=NCP.CC=O
Reaction energy: -39.8 ± 0.7 kcal/mol
Barrier: 27.4 ± 0.6 kcal/mol

Reactant: CC#CN(CP)OCC
Product: CCON1[C]C(C)PC1
Reaction energy: -16.1 ± 0.6 kcal/mol
Barrier: 32.4 ± 0.7 kcal/mol

Reactant: CC#CN(CP)OCC
Product: CC1[C]N(CP)OCC1
Reaction energy: -11.6 ± 0.6 kcal/mol
Barrier: 58.4 ± 0.7 kcal/mol

Reactant: NOC1(F)CN1F
Product: C=[N+]=C(F)O[NH-].F
Reaction energy: -8.0 ± 0.5 kcal/mol
Barrier: 27.9 ± 0.5 kcal/mol

Reactant: NOC1(F)CN1F
Product: C=NC(F)(F)ON
Reaction energy: -66.7 ± 0.5 kcal/mol
Barrier: 34.2 ± 0.5 kcal/mol

Reactant: NOC1(F)CN1F
Product: F.NOC1(F)C=N1
Reaction energy: -26.3 ± 0.5 kcal/mol
Barrier: 53.7 ± 0.6 kcal/mol

Reactant: NOC1(F)CN1F
Product: FNCC1(F)NO1
Reaction energy: -12.7 ± 0.5 kcal/mol
Barrier: 63.0 ± 0.6 kcal/mol

Reactant: C/C=C1\CSC1C
Product: C=C/C(=C\C)CS
Reaction energy: 2.0 ± 0.5 kcal/mol
Barrier: 45.9 ± 2.1 kcal/mol

Reactant: C/C=C1\CSC1C
Product: C=CC(=C)C(C)S
Reaction energy: 2.4 ± 0.5 kcal/mol
Barrier: 54.5 ± 2.1 kcal/mol

Reactant: C/C=C1\CSC1C
Product: C/C=C(\C=S)CC
Reaction energy: -2.3 ± 0.5 kcal/mol
Barrier: 66.8 ± 0.6 kcal/mol

Reactant: C/C=C1\CSC1C
Product: C/C=C(/C=S)CC
Reaction energy: -4.3 ± 0.5 kcal/mol
Barrier: 68.2 ± 2.1 kcal/mol

Reactant: C/C=C1\CSC1C
Product: C/C=C1/CCSC1
Reaction energy: -13.7 ± 0.5 kcal/mol
Barrier: 77.9 ± 2.1 kcal/mol

Reactant: CCN(O)C(O)(CF)NC
Product: CCN(O)C(=O)CF.CN
Reaction energy: 1.6 ± 0.7 kcal/mol
Barrier: 36.0 ± 0.7 kcal/mol

Reactant: CCN(O)C(O)(CF)NC
Product: CCN(O)/C(CF)=N/C.O
Reaction energy: 10.4 ± 0.7 kcal/mol
Barrier: 42.5 ± 0.7 kcal/mol

Reactant: CCN(O)C(O)(CF)NC
Product: CCNO.CN/C(O)=C/F
Reaction energy: 24.2 ± 0.7 kcal/mol
Barrier: 66.7 ± 0.7 kcal/mol

Reactant: CCN(O)C(O)(CF)NC
Product: C/C=N\C(O)(CF)NC.O
Reaction energy: -23.6 ± 0.7 kcal/mol
Barrier: 68.9 ± 0.7 kcal/mol

Reactant: CCN(O)C(O)(CF)NC
Product: C=C.CNC(O)(CF)NO
Reaction energy: 21.9 ± 0.7 kcal/mol
Barrier: 76.1 ± 0.7 kcal/mol

Reactant: C=C1NC1OC.CB(C)C#N
Product: COC1=C(C/N=C/B(C)C)N1
Reaction energy: 37.1 ± 0.8 kcal/mol
Barrier: 60.8 ± 0.8 kcal/mol

Reactant: CP1NC1C#N.NC(=S)C=O
Product: CP1NC1C(=N)SC(=N)C=O
Reaction energy: 6.5 ± 0.8 kcal/mol
Barrier: 23.3 ± 0.8 kcal/mol

Reactant: CP1NC1C#N.NC(=S)C=O
Product: CP1NC1=C=NC(N)(S)C=O
Reaction energy: 34.2 ± 0.8 kcal/mol
Barrier: 47.8 ± 0.8 kcal/mol

Reactant: CO/N=C(/C)Cl.NNC1CBO1
Product: CO/[N+]([BH-]1CC(NN)O1)=C(/C)Cl
Reaction energy: -3.2 ± 0.8 kcal/mol
Barrier: 1.7 ± 0.8 kcal/mol

Reactant: COSC(CN)(N=N)OO
Product: COSC(=O)CN.N#N.O
Reaction energy: -118.1 ± 0.7 kcal/mol
Barrier: 26.9 ± 2.1 kcal/mol

Reactant: COSC(CN)(N=N)OO
Product: C=N.COS/C(=N/N)OO
Reaction energy: 17.7 ± 0.7 kcal/mol
Barrier: 37.6 ± 0.8 kcal/mol

Reactant: COSC(CN)(N=N)OO
Product: CO/[S+]=C(/N=N)OCN.[OH-]
Reaction energy: 14.6 ± 2.1 kcal/mol
Barrier: 40.0 ± 2.3 kcal/mol

Reactant: COSC(CN)(N=N)OO
Product: COSC(CN)(N=[NH2+])O[O-]
Reaction energy: 27.7 ± 0.9 kcal/mol
Barrier: 42.0 ± 2.1 kcal/mol

Reactant: NSC1(O)CC=C1CO
Product: C=C/C(CO)=C(/O)SN
Reaction energy: -9.8 ± 0.6 kcal/mol
Barrier: 30.7 ± 0.6 kcal/mol

Reactant: NSC1(O)CC=C1CO
Product: C/C=C(/CO)C(=O)SN
Reaction energy: -22.5 ± 0.6 kcal/mol
Barrier: 75.5 ± 0.6 kcal/mol

Reactant: NSC1(O)CC=C1CO
Product: NS[C@]12CC[C@@]1(CO)O2
Reaction energy: 12.0 ± 0.6 kcal/mol
Barrier: 80.2 ± 0.6 kcal/mol

Reactant: NSC1(O)CC=C1CO
Product: NSC1=CC=C1CO.O
Reaction energy: 48.4 ± 0.6 kcal/mol
Barrier: 84.9 ± 0.7 kcal/mol

Reactant: NSC1(O)CC=C1CO
Product: C=C1C=CC1(O)SN.O
Reaction energy: 14.7 ± 0.6 kcal/mol
Barrier: 91.3 ± 0.7 kcal/mol

Reactant: CC1CCCCS1
Product: C/C=C/CCCS
Reaction energy: 20.5 ± 0.5 kcal/mol
Barrier: 76.6 ± 2.1 kcal/mol

Reactant: CC1CCCCS1
Product: C=CCCCCS
Reaction energy: 23.4 ± 0.5 kcal/mol
Barrier: 79.0 ± 2.1 kcal/mol

Reactant: CC1CCCCS1
Product: CCCCCC=S
Reaction energy: 20.6 ± 0.5 kcal/mol
Barrier: 79.6 ± 2.1 kcal/mol

Reactant: CC1CCCCS1
Product: C=CCCC(C)S
Reaction energy: 21.7 ± 0.5 kcal/mol
Barrier: 81.8 ± 2.1 kcal/mol

Reactant: CC1CCCCS1
Product: C[C@H]1CC[C@@H](C)S1
Reaction energy: 0.7 ± 0.5 kcal/mol
Barrier: 95.9 ± 0.5 kcal/mol

Reactant: CC1CCCCS1
Product: C1CCCSCC1
Reaction energy: 6.8 ± 0.5 kcal/mol
Barrier: 99.8 ± 0.5 kcal/mol

Reactant: C1N[C@H]2S[C@H]2O1.CC(C)(S)OS
Product: CC(C)(O)S.SSC1[C]NCO1
Reaction energy: 4.8 ± 0.8 kcal/mol
Barrier: 44.1 ± 0.9 kcal/mol

Reactant: C[C@H]1C=C[C@H](N)/C1=C/O
Product: C.NC1C=CC=C1C=O
Reaction energy: 6.6 ± 0.6 kcal/mol
Barrier: 65.1 ± 0.6 kcal/mol

Reactant: C[C@H]1C=C[C@H](N)/C1=C/O
Product: C[C@H]1C=C[C@H](N)[C@H]1C=O
Reaction energy: -7.0 ± 0.6 kcal/mol
Barrier: 66.4 ± 0.7 kcal/mol

Reactant: C[C@H]1C=C[C@H](N)/C1=C/O
Product: C[C@H]1C[C@H]2[C@H](N)[C@@]12C=O
Reaction energy: 16.7 ± 0.6 kcal/mol
Barrier: 71.8 ± 0.6 kcal/mol

Reactant: C[C@H]1C=C[C@H](N)/C1=C/O
Product: C[C@H]1C[C@@H]2N[C@@H]2/C1=C/O
Reaction energy: 10.5 ± 0.6 kcal/mol
Barrier: 79.2 ± 0.6 kcal/mol

Reactant: C[C@H]1C=C[C@H](N)/C1=C/O
Product: C[C@H]1C=C[C@@H]2N[C@]12CO
Reaction energy: 10.2 ± 0.6 kcal/mol
Barrier: 81.3 ± 0.6 kcal/mol

Reactant: C[C@H]1C=C[C@H](N)/C1=C/O
Product: CC(/C=C\O)/C=C\C=N
Reaction energy: 12.8 ± 0.6 kcal/mol
Barrier: 96.0 ± 0.6 kcal/mol